Substituent effects on [R]CN=C=N with hydroxyborane (addition), computed (gas phase, electronic energies; relative to separate molecules; lowest routes found; ±0.6 kcal/mol)

R = 2-furyl: BO.N=C=NCc1ccco1 → BOC(=N)NCc1ccco1

R,barrier / kcal/mol,reaction energy / kcal/mol
H,34,-19
aminomethyl,34,-18
silyl,35,-18
2-furyl,36,-20
4-cyanophenyl,36,-19
cyanomethyl,38,-19